Calculated reaction energies (electronic energies, gas phase; relative to the pair in contact; products in contact; from a machine-learned potential)

From CSC=O.[F-]
* CSC([O-])F, ΔE = -0.12 ± 0.02 eV  (addition)
From CC(C)C=O.[F-]
* CC(C)=C[O-].F, ΔE = -0.08 ± 0.02 eV  (hydrogen transfer between molecules)
* CC(C)F.[CH-]=O, ΔE = 2.19 ± 0.02 eV  (substitution at carbon)
* C/C=C/[O-].CF, ΔE = 1.02 ± 0.02 eV  (substitution at carbon)
From O=Cc1ccncc1.[F-]
* O=CC1=CC(F)[N-]C=C1, ΔE = 0.09 ± 0.03 eV  (addition)
From O=CC1CC1.[OH-]
* O.[O-]C=C1CC1, ΔE = -0.03 ± 0.01 eV  (hydrogen transfer between molecules)
* O.O=[C-]C1CC1, ΔE = 0.35 ± 0.01 eV  (hydrogen transfer between molecules)
* [O-]/C=C/CCO, ΔE = -1.05 ± 0.01 eV
* [CH2-]C(C=O)CO, ΔE = 0.11 ± 0.01 eV